Partners for COS(C)(=O)=O: lowest computed barriers found (electronic energies, gas phase; relative to the pair in contact; products in contact; ±3 kJ/mol)

| partner | products | barrier (kJ/mol) | reaction energy (kJ/mol) |
|---|---|---|---|
| acetaldehyde enolate | C=CO.C=S(=O)([O-])OC | 18 | 9 |
| cyanomethanide | C=S(=O)([O-])OC.CC#N | 25 | -48 |
| acetate | COC(C)=O.CS(=O)(=O)[O-] | 41 | -95 |
| azide ion | CN=[N+]=[N-].CS(=O)(=O)[O-] | 45 | -102 |
| chloride | CCl.CS(=O)(=O)[O-] | 46 | -55 |
| cyanide | C#N.C=S(=O)([O-])OC | 49 | 35 |
| methanethiolate | CS(=O)(=O)[O-].CSC | 59 | -152 |
| nitrite | CON=O.CS(=O)(=O)[O-] | 70 | -58 |
| bromide | CBr.COS(=O)[O-] | 130 | 75 |
| nitronium | C=[O+]S(C)(=O)=O.O=[NH+][O-] | 147 | -15 |